Computed reactions, easiest found (electronic energies, gas phase; products apart; closed-shell steps only; machine-learned potential, ±0.6 kcal/mol)

**CCN(C=S)C(=O)O**
→ CC/N=C/S.O=C=O: energy change 8.6 kcal/mol, barrier 17.0 kcal/mol
→ CCNC=S.O=C=O: energy change -2.9 kcal/mol, barrier 51.9 kcal/mol
→ C=C.O=C(O)/N=C/S: energy change 36.7 kcal/mol, barrier 60.9 kcal/mol
→ CCS/C=N/C(=O)O: energy change 7.6 kcal/mol, barrier 65.4 kcal/mol
→ C=C.OC(O)=NC=S: energy change 37.5 kcal/mol, barrier 67.0 kcal/mol
→ C=C.O=C(O)NC=S: energy change 23.0 kcal/mol, barrier 92.8 kcal/mol
→ OC1(O)CCN1C=S: energy change 26.6 kcal/mol, barrier 95.8 kcal/mol

**CCO[C@@](C)(C[SiH3])C[C@@H](C)Cl**
→ C=CCC(C)(C[SiH3])OCC.Cl: energy change 20.7 kcal/mol, barrier 57.6 kcal/mol
→ CCCC(C)(C[SiH2]Cl)OCC: energy change -36.3 kcal/mol, barrier 64.2 kcal/mol
→ C=C(C[SiH3])CC(C)Cl.CCO: energy change 16.8 kcal/mol, barrier 64.8 kcal/mol
→ C=C.C[C@@H](Cl)C[C@@](C)(O)C[SiH3]: energy change 17.3 kcal/mol, barrier 70.2 kcal/mol

**COC[S+](C)C(=O)CB(O)O**
→ C[O+](C)CSC(=O)CB(O)O: energy change 10.1 kcal/mol, barrier 57.6 kcal/mol

**C=C(C=O)/C=C1/NC1CO**
→ N=C1C=C(C=O)CC1CO: energy change -43.9 kcal/mol, barrier 40.6 kcal/mol